Calculated reactions, lowest barriers found (gas phase, electronic energies; from a machine-learned potential, ±0.6 kcal/mol)

C=C1O[C@]12CS[C@@H](Cl)O2

| product | reaction energy (kcal/mol) | barrier (kcal/mol) |
|---|---|---|
| C=C1O[S+]([CH-]Cl)CC1=O | +10 | 38 |